Computed activation energies (electronic energies, gas phase; from a machine-learned potential, ±2 kJ/mol)

product, barrier (kJ/mol)

Start: CC(=N)N/C=N/C(C)C
CC#N.CC(C)NC=N	133
CC(=N)/N=C/NC(C)C	188  ([1,3] hydrogen shift)
C.CC(C)/N=C/N=C=N	418  (loss of methane)
C.CC(C)/N=C/NC#N	479  (loss of methane)


Start: C=C(PN)SCCC
C=CC.CC([S-])=[PH]=[NH2+]	190  (loss of propene)
CCCS/C(C)=P\N	195  ([1,3] hydrogen shift)
CCCSC1CP1N	221
CCCSC(C)=[PH]=N	231  ([1,4] hydrogen shift)
C=C([P-]N)[SH+]CCC	237  ([1,3] hydrogen shift)
C=C([P-][NH3+])SCCC	267
CCCSC1(C)NP1	269
C=CSCCC.N=P	369


Start: CCC/N=C(/C)Br
Br.C=C=NCCC	152  (loss of hydrogen bromide)
C=C.C=NC(C)Br	254  (loss of ethylene)
CC#N.CCCBr	270
C=C(Br)NCCC	297  ([1,3] hydrogen shift)
CBr.[C-]#[N+]CCC	375  (loss of bromomethane)
CC1(Br)CCCN1	396